Computed reactions, easiest found (gas phase, no zero-point energy; from a machine-learned potential, ±0.02 eV)

Start: CC1=C(S)OCC1C

| product | barrier (eV) | reaction energy (eV) | kind |
|---|---|---|---|
| CC(=C=S)C(C)CO | 1.85 | 0.59 |  |
| C[C@@H]1C[C@@]1(C)C(=O)S | 2.34 | -0.17 | [1,3] shift of a group |
| CC(C)=C(C)C(=O)S | 2.73 | -0.36 |  |
| CC/C=C(/C)C(=O)S | 3.15 | -0.32 |  |